Isomers by computed energy, kcal/mol (electronic energies, gas phase; best shapes found; ±0.6 kcal/mol)

C=C1CCN(C)OC1C  0
C=C1[C@@H](C)N(C)O[C@@H]1C  1
C=C[C@@]1(C)CNO[C@H]1C  2
C=CC(=C)C(C)ONC  17
C=C/C(=C/C)C[NH+](C)[O-]  29